Lowest calculated barriers found (electronic energies, gas phase; products apart; machine-learned potential)

CC(=S)C(C=O)=C(C)C

| product | reaction energy (kcal/mol) | barrier (kcal/mol) | kind |
|---|---|---|---|
| C=C(C)/C(=C\O)C(C)=S | 4.2 ± 0.6 | 28.1 ± 0.7 | [1,5] hydrogen shift |
| CC(=S)C1=COC1(C)C | 10.3 ± 0.7 | 39.2 ± 0.6 | ring closure (ring of 4) |
| CC(C)/C(C=O)=C1\CS1 | 6.7 ± 0.7 | 54.7 ± 0.6 |  |
| C=C(S)C(C=O)=C(C)C | 4.3 ± 0.6 | 60.0 ± 0.7 | [1,3] hydrogen shift |

C=NCC(=C=O)SCS

| product | reaction energy (kcal/mol) | barrier (kcal/mol) | kind |
|---|---|---|---|
| C=NCC1SCSC1=O | -29.2 ± 0.6 | 34.3 ± 0.6 |  |
| C=NCC1=C([O-])SC[SH+]1 | 13.7 ± 0.6 | 38.1 ± 0.6 |  |
| C=NCC(=S)C=O.C=S | 26.0 ± 0.6 | 46.0 ± 0.7 |  |
| C=NCC1=C(O)SCS1 | -10.0 ± 0.7 | 47.1 ± 0.6 |  |
| C#N.C=C(C=O)SCS | 0.2 ± 0.6 | 50.0 ± 0.7 | loss of hydrogen cyanide |
| C=NCOC#CSCS | 38.1 ± 0.6 | 53.4 ± 0.6 | [3,3] sigmatropic shift |

C#CC(=O)CC1NO1

| product | reaction energy (kcal/mol) | barrier (kcal/mol) | kind |
|---|---|---|---|
| C#CC(=O)CC(N)=O | -70.7 ± 0.6 | 39.5 ± 2.1 |  |
| C#CC(=O)/C=C/NO | -11.2 ± 0.6 | 59.9 ± 0.6 |  |

CN(COCBr)C(O)O

| product | reaction energy (kcal/mol) | barrier (kcal/mol) | kind |
|---|---|---|---|
| CN(C=O)COCBr.O | -2.1 ± 0.6 | 37.3 ± 0.6 | loss of water |
| CNCOCBr.O=CO | 7.1 ± 0.6 | 38.8 ± 0.6 | loss of formic acid |

CC(=O)CC(C)CC=S

| product | reaction energy (kcal/mol) | barrier (kcal/mol) | kind |
|---|---|---|---|
| C[C@H]1C=CS[C@](C)(O)C1 | -8.6 ± 0.6 | 30.8 ± 0.6 |  |
| C/C=C/C(C)=O.C=CS | 24.1 ± 0.6 | 45.0 ± 0.6 |  |
| C=C1CC(C)CCSO1 | 14.0 ± 0.6 | 50.1 ± 0.7 |  |
| C=CCC(C)=O.C=CS | 28.9 ± 0.6 | 51.5 ± 0.6 |  |
| CC(=O)/C=C(\C)CCS | -0.3 ± 0.6 | 54.6 ± 0.6 |  |
| CC(=O)CC(C)/C=C/S | 1.8 ± 0.6 | 60.7 ± 0.6 | [1,3] hydrogen shift |
| C/C(O)=C\C(C)CC=S | 11.8 ± 0.6 | 70.2 ± 0.7 | [1,3] hydrogen shift |
| C=C(O)CC(C)CC=S | 12.6 ± 0.6 | 70.7 ± 0.7 | [1,3] hydrogen shift |

NC(CF)CC=C=S

| product | reaction energy (kcal/mol) | barrier (kcal/mol) | kind |
|---|---|---|---|
| FCC1CC=C([S-])[NH2+]1 | -1.5 ± 0.6 | 8.1 ± 0.6 | ring closure (ring of 5) |
| N[C@H]1CC=C(S)[C@H]1F | -20.4 ± 0.6 | 56.9 ± 0.6 |  |
| C#CS.C=C(N)CF | 35.1 ± 0.6 | 62.1 ± 0.6 |  |
| C=C(N)CC=C=S.F | 6.4 ± 0.6 | 65.3 ± 0.6 | loss of hydrogen fluoride |

O=C(N=S)OC1CO1

| product | reaction energy (kcal/mol) | barrier (kcal/mol) | kind |
|---|---|---|---|
| O=C=NSCOC=O | -54.0 ± 2.1 | 28.2 ± 2.1 |  |
| O=CCOC(=O)N=S | -19.4 ± 2.1 | 35.7 ± 2.1 |  |
| O=C=NSOC1CO1 | -11.1 ± 2.1 | 40.3 ± 2.1 | [1,3] shift of a group |

C[Si]1(C#CN)CN1

| product | reaction energy (kcal/mol) | barrier (kcal/mol) | kind |
|---|---|---|---|
| C[Si]1(C#C[NH-])C[NH2+]1 | 14.4 ± 0.5 | 27.1 ± 0.5 | [1,5] hydrogen shift |
| CN[Si](C)=C=C=N | -9.5 ± 0.5 | 52.7 ± 0.5 |  |
| C[Si]1(C=C=N)CN1 | -9.3 ± 0.5 | 73.4 ± 0.5 |  |